Isomers by computed energy, kcal/mol (gas phase, electronic energies; best shapes found; from a machine-learned potential, ±0.5 kcal/mol)

C/C=C\NSC(=O)OB(C)O  0
C/C=C(/NSC(=O)O)B(C)O  24
CB(O)[C@@H]1NSC(=O)O[C@H]1C  24
CB1OC(=O)SN[C@@H]1[C@H](C)O  29
C=CC(NSC(=O)O)B(C)O  31
CB(O)C(NSC=O)C(C)=O  32

CNC(O)(C(C)=O)C(=O)O  0
C=C([O-])C(O)([NH2+]C)C(=O)O  31
C=C1OC(O)(O)C1(O)NC  32

N=C1CCC(O)N1  0
N=C1CCC(N)O1  2
N#CCCC(N)O  5

PCC[C@@]1(Br)[C@H]2CC[C@@H]1[SiH2]C2  0
PCC[C@H](Br)[C@@H]1CCC=C[SiH2]1  10
CC[C@@H]1[SiH2]C=C[C@]1(Br)CCP  11
[SiH2]=C[C@@H]1CCC[C@@]1(Br)CCP  36

C=C(C=O)NCO  0
O=CC1COCN1  4
C=NC(C=O)CO  12
O/C=C1\COCN1  12
COC/N=C\C=O  23
O=[C-]C1COC[NH2+]1  64
O[C@@H]1[C@@H]2COCN12  67
O=CC1[CH-]OC[NH2+]1  70

CO/C=C(\C)COC(=O)C=O  0
COC1=C(C)COC1(O)C=O  1
COC(=C(\O)C=O)/C(C)=C/O  4
CO/C(C(=O)C=O)=C(\C)CO  11
CO[C@@]12O[C@]1(C=O)OC[C@@H]2C  14